Substituent effects on [R]C=C=C with vinyl alcohol (addition), computed (electronic energies, gas phase; relative to separate molecules; lowest routes found; machine-learned potential)

R = methoxy: C=C=COC.C=CO → C#CC(CCO)OC

barrier, kcal/mol
C=C=CF.C=CO → C#CC(F)CCO: 31.1 ± 0.5
C=C=COC.C=CO → C#CC(CCO)OC: 36.7 ± 0.3
C=C=C.C=CO → C#CCCCO: 37.1 ± 0.2
C=C=CCC.C=CO → C#CC(CC)CCO: 37.4 ± 0.3
C=C=CCC=C.C=CO → C#CC(CC=C)CCO: 38.3 ± 0.4
C=C=CN.C=CO → C#CC(N)CCO: 39.3 ± 0.5
C=C=Cc1cccs1.C=CO → C#CC(CCO)c1cccs1: 41.6 ± 0.8
C=C=CC=O.C=CO → C#CC(C=O)CCO: 43.8 ± 0.3